Computed barriers for different R in [R]CN=C=O with hydroxyborane (addition) (gas phase, electronic energies; relative to separate molecules; lowest routes found; machine-learned potential)

R = phenyl: BO.O=C=NCc1ccccc1 → O=CN(BO)Cc1ccccc1

barrier, reaction energy (kJ/mol)
carbamoyl: 25 ± 3, -216 ± 3
phenyl: 42 ± 4, -202 ± 4
H: 43 ± 2, -205 ± 2
4-fluorophenyl: 43 ± 4, -210 ± 4
cyclopropyl: 43 ± 3, -204 ± 3
methyl: 44 ± 2, -204 ± 2
methylthio: 45 ± 2, -206 ± 2
trifluoromethoxy: 51 ± 3, -209 ± 3
methoxy: 56 ± 2, -203 ± 2
methoxycarbonyl: 57 ± 3, -195 ± 3